Calculated start, saddle point and product (gas phase, electronic energies; ±1.6 kcal/mol)

COC(=O)[C@H]1O[C@@H]1c1ccc(N)cc1 → COC(=O)CC(=O)c1ccc(N)cc1

Reactant (Å):
C -0.04 -0.08 1.78
O -0.89 -1.21 1.60
C -0.95 -0.18 0.62
C -0.42 0.84 2.90
O -1.55 1.05 3.26
O 0.67 1.41 3.42
C 0.38 2.34 4.48
C -0.45 -0.50 -0.74
C 0.45 -1.54 -0.96
C 0.91 -1.82 -2.23
C 0.48 -1.06 -3.33
N 0.99 -1.31 -4.60
C -0.43 -0.02 -3.11
C -0.89 0.25 -1.83
H 1.02 -0.25 1.64
H -1.85 0.42 0.67
H -0.11 1.83 5.30
H -0.26 3.14 4.12
H 1.35 2.73 4.79
H 0.77 -2.15 -0.12
H 1.61 -2.63 -2.39
H 1.30 -2.25 -4.75
H 0.40 -1.00 -5.35
H -0.78 0.57 -3.95
H -1.60 1.04 -1.68

Transition state (Å), 60.3 kcal/mol above it:
C 0.16 -0.30 2.23
O -0.65 -2.48 1.78
C -0.54 -1.24 1.33
C -0.13 1.14 2.22
O -1.04 1.67 1.63
O 0.77 1.80 2.96
C 0.57 3.22 3.00
C -0.31 -1.09 -0.17
C 0.48 -2.05 -0.79
C 0.73 -1.99 -2.15
C 0.18 -0.97 -2.93
N 0.47 -0.88 -4.29
C -0.62 -0.01 -2.30
C -0.86 -0.07 -0.94
H 0.69 -0.70 3.08
H -1.58 -0.85 1.58
H -0.40 3.45 3.41
H 0.65 3.64 2.00
H 1.36 3.61 3.63
H 0.89 -2.86 -0.21
H 1.36 -2.74 -2.62
H 0.70 -1.76 -4.72
H -0.23 -0.39 -4.83
H -1.06 0.78 -2.89
H -1.48 0.68 -0.47

Product (Å), at -28.8 kcal/mol:
C -1.10 -0.22 2.25
O 0.36 -2.09 2.07
C -0.23 -1.20 1.48
C -0.61 1.20 2.14
O -1.28 2.15 1.81
O 0.68 1.29 2.47
C 1.24 2.60 2.37
C -0.14 -1.05 0.01
C 0.75 -1.88 -0.69
C 0.86 -1.78 -2.07
C 0.09 -0.86 -2.78
N 0.24 -0.73 -4.15
C -0.79 -0.03 -2.08
C -0.90 -0.13 -0.71
H -1.06 -0.52 3.30
H -2.13 -0.25 1.90
H 0.72 3.28 3.05
H 1.15 2.97 1.35
H 2.28 2.50 2.65
H 1.33 -2.59 -0.14
H 1.56 -2.42 -2.60
H 0.61 -1.54 -4.63
H -0.53 -0.32 -4.64
H -1.39 0.69 -2.63
H -1.60 0.53 -0.20

Bond lengths, start to saddle to product (Å; atoms in order): C1–O2 1.42, 2.38, 2.38; C3–H16 1.09, 1.14, 2.17; C1–H16 2.18, 1.93, 1.09